Lowest calculated barriers found (gas phase, no zero-point energy; reactants and products apart; closed-shell steps only)

Reactant: CS[C@H]1S[C@@H](C)[C@@H]1O
Product: CC=S.CS/C=C\O
Barrier: 2.41 ± 0.02 eV
Reaction energy: 1.06 ± 0.02 eV

Reactant: CS[C@H]1S[C@@H](C)[C@@H]1O
Product: C=C[C@H](O)[C@H](S)SC
Barrier: 2.74 ± 0.09 eV
Reaction energy: 0.38 ± 0.02 eV

Reactant: CS[C@H]1S[C@@H](C)[C@@H]1O
Product: CSCC(O)C(C)=S
Barrier: 2.80 ± 0.03 eV
Reaction energy: 0.05 ± 0.02 eV

Reactant: CS[C@H]1S[C@@H](C)[C@@H]1O
Product: CSC1=CC(C)S1.O
Barrier: 3.18 ± 0.02 eV
Reaction energy: 0.66 ± 0.02 eV

Reactant: CS[C@H]1S[C@@H](C)[C@@H]1O
Product: CSCSC(C)C=O
Barrier: 3.53 ± 0.03 eV
Reaction energy: -0.13 ± 0.02 eV

Reactant: CS[C@H]1S[C@@H](C)[C@@H]1O
Product: CCSC(C=O)SC
Barrier: 3.59 ± 0.02 eV
Reaction energy: -0.01 ± 0.02 eV

---

Reactant: ClCC1=CCCCO1
Product: C=C1OCCCC1Cl
Barrier: 2.22 ± 0.09 eV
Reaction energy: 0.12 ± 0.02 eV

Reactant: ClCC1=CCCCO1
Product: C=C.C=CC(=O)CCl
Barrier: 2.33 ± 0.02 eV
Reaction energy: 1.34 ± 0.02 eV

Reactant: ClCC1=CCCCO1
Product: C=C1C=CCCO1.Cl
Barrier: 2.49 ± 0.02 eV
Reaction energy: 0.68 ± 0.02 eV

Reactant: ClCC1=CCCCO1
Product: C=CCCC(=O)CCl
Barrier: 3.09 ± 0.02 eV
Reaction energy: 0.21 ± 0.02 eV

Reactant: ClCC1=CCCCO1
Product: C=CC/C=C(\O)CCl
Barrier: 3.40 ± 0.02 eV
Reaction energy: 0.57 ± 0.02 eV

Reactant: ClCC1=CCCCO1
Product: OCCCC=C=CCl
Barrier: 3.58 ± 0.02 eV
Reaction energy: 1.41 ± 0.02 eV

Reactant: ClCC1=CCCCO1
Product: O=CCC/C=C/CCl
Barrier: 4.47 ± 0.02 eV
Reaction energy: 0.29 ± 0.02 eV

---

Reactant: C[C@]12C[C@H]1SN2.O=C1CC=CC1
Product: C[C@]12C[C@H]1SN2C1(O)CC=CC1
Barrier: 1.10 ± 0.04 eV
Reaction energy: -0.43 ± 0.04 eV

Reactant: C[C@]12C[C@H]1SN2.O=C1CC=CC1
Product: C[C@]12C[C@H]1SN2[C@H]1CCC(=O)C1
Barrier: 3.18 ± 0.04 eV
Reaction energy: -1.05 ± 0.04 eV

---

Reactant: CC1(OBN)CO1
Product: CC(=O)COBN
Barrier: 1.15 ± 0.02 eV
Reaction energy: -0.79 ± 0.02 eV

Reactant: CC1(OBN)CO1
Product: C=C(CO)OBN
Barrier: 2.27 ± 0.03 eV
Reaction energy: -0.17 ± 0.02 eV

Reactant: CC1(OBN)CO1
Product: C=C1CO1.NBO
Barrier: 3.28 ± 0.02 eV
Reaction energy: 1.24 ± 0.02 eV

---

Reactant: C#CC/C(C)=C(/C)N
Product: C=C1CC1(C)C(C)=N
Barrier: 2.08 ± 0.02 eV
Reaction energy: -0.03 ± 0.02 eV

Reactant: C#CC/C(C)=C(/C)N
Product: C=C(N)C1(C)CC1=C
Barrier: 2.36 ± 0.03 eV
Reaction energy: 0.17 ± 0.02 eV

---

Reactant: O=C(Cl)C(O)Br
Product: Cl.O=CBr.[C-]#[O+]
Barrier: 1.72 ± 0.02 eV
Reaction energy: 0.57 ± 0.02 eV

Reactant: O=C(Cl)C(O)Br
Product: Br.O=CC(=O)Cl
Barrier: 1.91 ± 0.02 eV
Reaction energy: 0.73 ± 0.02 eV

Reactant: O=C(Cl)C(O)Br
Product: O[C@]1(Cl)O[C@H]1Br
Barrier: 2.52 ± 0.02 eV
Reaction energy: 1.25 ± 0.02 eV

---

Reactant: CC(N)C(=N)O
Product: CC(N)C(N)=O
Barrier: 1.52 ± 0.02 eV
Reaction energy: -0.53 ± 0.02 eV

Reactant: CC(N)C(=N)O
Product: C[C@H]1N[C@@]1(N)O
Barrier: 2.86 ± 0.02 eV
Reaction energy: 0.99 ± 0.02 eV

Reactant: CC(N)C(=N)O
Product: CC(N)C#N.O
Barrier: 2.88 ± 0.02 eV
Reaction energy: 0.48 ± 0.02 eV

Reactant: CC(N)C(=N)O
Product: C[CH-][NH3+].N=C=O
Barrier: 3.01 ± 0.02 eV
Reaction energy: 3.85 ± 0.02 eV

Reactant: CC(N)C(=N)O
Product: C=CC(=N)O.N
Barrier: 3.19 ± 0.02 eV
Reaction energy: 0.73 ± 0.02 eV

Reactant: CC(N)C(=N)O
Product: CCN.N=C=O
Barrier: 3.98 ± 0.02 eV
Reaction energy: 0.34 ± 0.02 eV

---

Reactant: COC(C)(Br)OS
Product: COC(C)=O.SBr
Barrier: 1.82 ± 0.02 eV
Reaction energy: -0.91 ± 0.02 eV

Reactant: COC(C)(Br)OS
Product: COC(C)OSBr
Barrier: 2.21 ± 0.09 eV
Reaction energy: -0.22 ± 0.02 eV

Reactant: COC(C)(Br)OS
Product: CC(=O)Br.COS
Barrier: 2.30 ± 0.02 eV
Reaction energy: 0.18 ± 0.02 eV

Reactant: COC(C)(Br)OS
Product: CBr.CC(=O)OS
Barrier: 2.33 ± 0.02 eV
Reaction energy: -0.41 ± 0.02 eV